[2+2] cycloaddition, calculated (electronic energies, gas phase; relative to the pair in contact)

reaction energy, barrier in kJ/mol
C=[NH2+].O=C=CS | O=C1[NH2+]CC1S | -68 ± 2 | 5 ± 2
C=[NH2+].O=C=CBr | O=C1[NH2+]CC1Br | -77 ± 2 | 5 ± 2
C=C=O.C=[O+]C | C=C1OC[O+]1C | 63 ± 1 | 119 ± 1
C=C=O.O=P([O-])(O)O | O=C1CP([O-])(O)(O)O1 | 46 ± 2 | 101 ± 2
C=C=O.[C-]#N | O=C1C[C-]=N1 | 110 ± 2 | 138 ± 2
C=[NH2+].O=C=CCl | O=C1[NH2+]CC1Cl | -79 ± 2 | 7 ± 2